Easiest reactions found, calculated (gas phase, electronic energies; products apart; closed-shell steps only)

reaction, barrier, reaction energy (kcal/mol)
CCC(CC)(NC)C(C)(O)Cl -> CCC(CC)(NC)C(C)=O.Cl | 28 ± 1 | 3 ± 1
CCC(CC)(NC)C(C)(O)Cl -> C=C(O)C(CC)(CC)NC.Cl | 29 ± 1 | 12 ± 1
CCC(CC)(NC)C(C)(O)Cl -> C/C=C(\CC)C(C)(O)Cl.CN | 71 ± 1 | 13 ± 1
CCC(CC)(NC)C(C)(O)Cl -> C/C=C(/CC)C(C)(O)Cl.CN | 80 ± 1 | 17 ± 1
CCC(CC)(NC)C(C)(O)Cl -> CC(=O)Cl.CCC(CC)NC | 86 ± 1 | 4 ± 1
C=C1C(O)=NCC1C -> C=C1C(=O)NCC1C | 41 ± 1 | -11 ± 1
C=C1C(O)=NCC1C -> CC1=C(O)N=CC1C | 79 ± 1 | 4 ± 1
C=C1C(O)=NCC1C -> C=CC(C)CN=C=O | 82 ± 1 | 4 ± 1
OC1N[SiH2]1 -> N[SiH2]C=O | 32 ± 1 | -30 ± 1
C=C/C(=C\C)[C@H](C)[C@@H](C)N=N -> C/C=C1\[C@@H](C)NN=C(C)[C@H]1C | 44 ± 1 | -24 ± 1
C=C/C(=C\C)[C@H](C)[C@@H](C)N=N -> C=CC1=C(C)[C@@H](C)N(N)[C@H]1C | 54 ± 1 | -12 ± 1
CC(Cl)(Cl)C(=O)Cl -> CC1(Cl)OC1(Cl)Cl | 59 ± 1 | 26 ± 1
CC(Cl)(Cl)C(=O)Cl -> C=C(Cl)C(=O)Cl.Cl | 61 ± 1 | 15 ± 1
CC(Cl)(Cl)C(=O)Cl -> O=C(Cl)C(Cl)CCl | 84 ± 1 | -2 ± 1
CC(Cl)(Cl)C(=O)Cl -> CC(=O)C(Cl)(Cl)Cl | 106 ± 1 | 11 ± 1
C=C(N)CC(C)C(C)(C)[SiH3] -> CC(=N)CC(C)C(C)(C)[SiH3] | 64 ± 1 | -3 ± 1
NC(=S)SC1=CCCC1 -> N=C(S)SC1=CCCC1 | 39 ± 1 | 11 ± 1
NC(=S)SC1=CCCC1 -> N=C=S.S=C1CCCC1 | 44 ± 1 | 15 ± 1
NC(=S)SC1=CCCC1 -> N=C=S.SC1=CCCC1 | 51 ± 1 | 17 ± 1
NC(=S)SC1=CCCC1 -> NC(=S)C1CCCC1=S | 63 ± 1 | -4 ± 1
NC(=S)SC1=CCCC1 -> S=C1N[C@H]2CCC[C@@H]2S1 | 72 ± 2 | -6 ± 1
CC(C)/C(=C/N)C(N)=O -> CC(C)/C(C=N)=C(\N)O | 14 ± 1 | 13 ± 1